[1,5] shift of a group, calculated reaction energy (gas phase, electronic energies; closed-shell steps only; ±3 kJ/mol)

(reaction energy; kJ/mol)
- C/C=C/C(C)=C=C(Cl)OC → COC#C/C(C)=C/C(C)Cl: 34
- C=C(Cl)N=C=C(F)CF → FCC#C/N=C(/Cl)CF: 4
- CNC(=O)/C(Cl)=C(/C)SC → C/C([S-])=C(\Cl)C(=O)[NH+](C)C: 56
- C=C(Br)/C(Cl)=N\CCO → C=N/C(Cl)=C(/Br)CCO: -2
- CCC1=C(C)N=CC1F → CCC1(F)C=CN=C1C: -13
- C=C/N=C(/N)C(=C)S → C=C=C(N)/N=C\CS: 103